Calculated reactions (electronic energies, gas phase; relative to separate molecules; closed-shell steps only)

Start: C#CPC

| product | barrier (kJ/mol) | kind |
|---|---|---|
| CP1C=C1 | 229 ± 8 |  |
| CP1=CC=1 | 229 ± 8 |  |
| CC1=[PH]=C1 | 319 ± 8 |  |

---

Start: CPB(O)O

| product | barrier (kJ/mol) | kind |
|---|---|---|
| C[PH2+]B([O-])O | 204 ± 2 | [1,3] hydrogen shift |
| C/P=[B-](\O)[OH2+] | 303 ± 2 | [1,3] hydrogen shift |
| CP(=[OH+])=[BH-]O | 322 ± 9 |  |

---

Start: N/N=C1/CCOCO1

| product | barrier (kJ/mol) | kind |
|---|---|---|
| N=N[C]CCOCO | 262 ± 2 |  |
| NNC1=CCOCO1 | 286 ± 2 | [1,3] hydrogen shift |
| C=C/C(=N/N)OCO | 329 ± 2 |  |

---

Start: C=NC(C)CCS

| product | barrier (kJ/mol) | kind |
|---|---|---|
| CC1CCSCN1 | 147 ± 2 |  |
| C/C=N/C.C=CS | 231 ± 2 |  |
| C=CC(C)N=C.S | 321 ± 2 | loss of hydrogen sulfide |
| CC1CCSN1C | 329 ± 2 |  |

---

Start: COC1=C(C)P[C@H](N)[C@@H]1O

| product | barrier (kJ/mol) | kind |
|---|---|---|
| COC1=CC(N)P=C1C.O | 209 ± 3 | loss of water |
| CO[C@@H](C(C)=P)[C@@H](O)C=N | 335 ± 9 |  |
| CO/C=C(\C)PC(N)C=O | 375 ± 3 |  |
| CO/C(C=O)=C(\C)PCN | 389 ± 3 |  |

---

Start: NC(=O)CPc1ccco1

| product | barrier (kJ/mol) | kind |
|---|---|---|
| N=C(O)CPc1ccco1 | 201 ± 3 | [1,3] hydrogen shift |
| N=C1CPC2(CC=CO2)O1 | 273 ± 3 |  |
| NC(=O)C/P=C1/CC=CO1 | 304 ± 3 | [1,3] hydrogen shift |
| NC(=O)[C@H]1P[C@]12C=CCO2 | 305 ± 3 |  |
| NC(=O)CP=C=C/C=C\O | 317 ± 3 |  |
| NC1=CPC2(CC=CO2)O1 | 325 ± 3 |  |
| C=Pc1ccco1.NC=O | 345 ± 9 |  |
| CPc1ccco1.N=C=O | 363 ± 3 | loss of isocyanic acid |

---

Start: NPCOC(F)(F)F

| product | barrier (kJ/mol) | kind |
|---|---|---|
| NCPOC(F)(F)F | 228 ± 2 |  |
| C=PN.OC(F)(F)F | 248 ± 2 |  |
| F.FC1(F)NPCO1 | 329 ± 2 | loss of hydrogen fluoride |
| N=PCOC(F)(F)F.[H][H] | 367 ± 2 | loss of hydrogen |
| COC(F)(F)F.N=P | 381 ± 2 |  |
| N/P=C/OC(F)(F)F.[H][H] | 405 ± 3 | loss of hydrogen |

---

Start: CC1(C)CCC(N)([SiH3])C1

| product | barrier (kJ/mol) | kind |
|---|---|---|
| CC1(C)CCC([NH3+])([SiH2-])C1 | 232 ± 3 | [1,3] hydrogen shift |
| CC1(C)CC=C([SiH3])C1.N | 290 ± 3 | loss of ammonia |
| CC1(C)C=C([SiH3])CC1.N | 291 ± 3 | loss of ammonia |
| CC1(C)C=C(N)CC1.[SiH4] | 323 ± 3 |  |
| CC(C)(C)CCC(N)=[SiH2] | 351 ± 9 |  |
| CC(C)(C)CCC(=N)[SiH3] | 393 ± 3 |  |
| CCC(C)(C)CC(=N)[SiH3] | 401 ± 3 |  |

---

Start: CSCCC=O.O=C(O)CP

| product | barrier (kJ/mol) | kind |
|---|---|---|
| CSCCC(O)O/C(O)=C\P | 135 ± 3 | addition |
| CSCCC(O)OC(=O)CP | 158 ± 3 | addition |

---

Start: CN/N=C(\F)Cl.O=C1BNC1=O

| product | barrier (kJ/mol) | kind |
|---|---|---|
| C/N=N/[C@](F)(Cl)[C@@]1(O)BNC1=O | 72 ± 4 | addition |
| CN(/N=C(\F)Cl)C1(O)BNC1=O | 111 ± 4 | addition |
| CN(/N=C(\F)Cl)C(=O)BNC=O | 125 ± 4 |  |

---

Start: CPC(N)=O

| product | barrier (kJ/mol) | kind |
|---|---|---|
| CPC(=N)O | 190 ± 1 | [1,3] hydrogen shift |
| C/P=C(\N)O | 201 ± 2 | [1,3] hydrogen shift |
| CP.N=C=O | 233 ± 2 | loss of isocyanic acid |
| CP=C=O.N | 242 ± 1 | loss of ammonia |
| CPN.[C-]#[O+] | 282 ± 2 | loss of carbon monoxide |
| CC1(N)OP1 | 359 ± 8 |  |

---

Start: CC(C)=N/C(C)=C/N

| product | barrier (kJ/mol) | kind |
|---|---|---|
| CC1=NC(C)(C)C1N | 137 ± 2 | ring closure (ring of 4) |
| C=C(C)/N=C(/C)CN | 170 ± 2 | [1,5] hydrogen shift |